Calculated barriers (electronic energies, gas phase; machine-learned potential, ±0.8 kcal/mol)

CC/[CH:1]=C1/CN(C)[N:2]=C[NH:3][O:4]1>>CC[CH:1]1C(=[O:4])CN(C)[N:2]1C=[NH:3]
broken N3–O4; formed C1–N2
activation energy 17.3 kcal/mol

CC/C=C1/CN(C)[N:1]=[CH:2]NO1>>CC/C=C1/CN(C)[NH:1][C:2]NO1
broken C2–H3; formed N1–H3
activation energy 67.0 kcal/mol